Isomers by computed energy, kcal/mol (gas phase, electronic energies; best shapes found; from a machine-learned potential)

C=C/C=C\C(=N)C(C)(C)C < C=CC(=C)C(=N)C(C)(C)C < C=C=C/C=C(\N)C(C)(C)C < C=C1C=CC1(N)C(C)(C)C ≈ CC1(C)C[C@]2(C)C=C[C@]12N < C=C=C/C=C(/N)C(C)(C)C < C=C1C[C@H]2N[C@@]12C(C)(C)C < CC1=C[C@H]2N[C@@]12C(C)(C)C
0, 1 ± 1, 13 ± 1, 16 ± 1, 16 ± 1, 20 ± 1, 23 ± 1, 35 ± 1

C=C[C@H](CN)OC[C@@H](C)C=O < C=C[C@H]1OC[C@H](COC)[C@@H]1N < C=CC(CN)OC/C=C\OC
0, 4 ± 1, 21 ± 1

O/N=C/SC1CS1 < C=[N+]([O-])C1CSS1 < O=NCSC1CS1 < O=NCSCC=S < C=NOSCC=S
0, 9 ± 1, 15 ± 1, 17 ± 1, 19 ± 1

CC/C=C(\F)CC < CC/C=C(/C)CF < CCC(F)C1CC1
0, 4 ± 1, 8 ± 1

S[SiH]1CCN1CCl < ClCN1CC[SiH2]S1 < ClC[NH+]1CC[SiH-]S1
0, 21 ± 1, 64 ± 1

C=C(Cl)[C@H]1S[C@@H](N)O[Si@H]1N < C=C=CS[C@@H](N)O[Si@@H](N)Cl < C=C(Cl)[C@@H](S)[Si@H](N)OC=N < C/C(Cl)=C/SC(N)O[SiH]=N
0, 1 ± 1, 8 ± 1, 44 ± 1

C=C1C(=S)C(S)C/C1=N/O < CC12/C(=N/O)CC3[S+]1C32[S-] < CC1=C(N=O)CC(S)C1=S < CC1=C(N=O)CC(=S)C1S
0, 4 ± 2, 8 ± 2, 14 ± 2

O=C(Cl)[C@H]1N[C@H]1O < OC1(Cl)C=CNO1 < OC1C=C(Cl)ON1
0, 26 ± 1, 32 ± 1

C=C1COCCC1=O < CC1=C(O)C=COC1 < C=C1COCC=C1O < C=CC(O)C(=C)C=O < C[C@]12COC[C@H]1C2=O
0, 3 ± 1, 7 ± 1, 12 ± 1, 23 ± 1

N/C=C1\OC(=O)C=C1F < NC1C(=O)C=C(F)C1=O < N/C=C1\OC(F)=CC1=O < N/C=C1\OC1(F)C=C=O
0, 8 ± 1, 10 ± 1, 58 ± 1